Isomers by computed energy, kcal/mol (gas phase, no zero-point energy; best shapes found)

| isomer | energy |
|---|---|
| C#CCC(C)C(N)=O | 0.0 |
| C=C[C@@H]1O[C@]1(N)C=C | 25.5 ± 0.6 |
| C#C[C@@H]1O[C@]1(N)CC | 37.8 ± 0.6 |
| C=C=CO/C(N)=C\C | 37.8 ± 0.6 |

| isomer | energy |
|---|---|
| CC(=O)C1(C)CCCO1 | 0.0 |
| C=C(O)C1(C)CCCO1 | 10.1 ± 0.4 |
| C/C(O)=C(/C)CCC=O | 12.8 ± 0.4 |
| C=C(O)C(=C)CCCO | 23.2 ± 0.4 |
| C[C@]1(O)[C@@H]2CO[C@@]1(C)C2 | 25.1 ± 0.4 |

| isomer | energy |
|---|---|
| OC1CC(CS)=CO1 | 0.0 |
| OC1OCC=C1CS | 3.7 ± 0.6 |
| O=C/C(=C\CO)CS | 10.0 ± 0.6 |
| O/C=C/C(=C\O)CS | 13.2 ± 0.6 |
| OC/C=C1/CSC1O | 16.6 ± 0.6 |
| O=C[C@@H](CS)[C@H]1CO1 | 23.1 ± 0.6 |

| isomer | energy |
|---|---|
| CC1=CC(C)(C(C)C)CC1 | 0.0 |
| C=CC(C)(/C=C/C)C(C)C | 21.2 ± 0.4 |
| CC(C)[C@@]1(C)[C@@H]2[C@@H](C)C[C@@H]21 | 30.1 ± 0.4 |

| isomer | energy |
|---|---|
| CC(=O)ONCCC(=O)O | 0.0 |
| CC(=O)ON1CCC1(O)O | 22.8 ± 0.7 |
| C=C(O)ONCCC(=O)O | 26.1 ± 0.7 |

| isomer | energy |
|---|---|
| CC(=O)ON1CCCC1 | 0.0 |
| C=CCCNOC(C)=O | 12.3 ± 0.6 |
| C=CC(CNO)C(C)=O | 23.7 ± 0.6 |

| isomer | energy |
|---|---|
| O=C=C=C/C=N\SO | 0.0 |
| O=C=C1C/C1=N/SO | 14.3 ± 0.6 |
| O=C=CCC#[N+]S[O-] | 14.5 ± 0.6 |
| O=C(O)C1=C(N=S)C1 | 15.9 ± 2.1 |
| O=C=C1C/C1=[NH+]/S[O-] | 33.2 ± 0.6 |

| isomer | energy |
|---|---|
| C/C=N/SC(C)=O | 0.0 |
| C=CNSC(C)=O | 5.2 ± 0.5 |
| C=C(O)S/N=C/C | 15.6 ± 0.5 |

| isomer | energy |
|---|---|
| C[C@@H]1[C@H]2C[C@H]2C[C@@H]1C | 0.0 |
| C/C=C/CC=C(C)C | 4.9 ± 0.4 |
| C=C1CC(C)(C)C1C | 7.8 ± 0.3 |
| C[C@@H]1[C@H]2C[C@H]2C1(C)C | 17.5 ± 0.3 |

| isomer | energy |
|---|---|
| CCC/C(=N\C)C(N)=O | 0.0 |
| C/N=C1\CCCC1(N)O | 8.2 ± 0.6 |
| CN[C@@]12CCC[C@]1(N)O2 | 22.9 ± 0.6 |
| CN[C@@]12CCC[C@]1(O)N2 | 27.2 ± 0.6 |